Partners for C=C/C=C/SC: lowest calculated barriers found (gas phase, electronic energies; relative to separate molecules; machine-learned potential)

ozone: C=C[C@@H]1OOO[C@H]1SC, barrier 2.6 ± 0.7 kcal/mol, ΔE -51.1 ± 0.7 kcal/mol
hydrogen bromide: C/C=C\C(Br)SC, barrier 14.1 ± 0.5 kcal/mol, ΔE -15.0 ± 0.5 kcal/mol
1,3-butadiene: CS/C=C/C1CC=CCC1, barrier 22.0 ± 0.7 kcal/mol, ΔE -38.1 ± 0.7 kcal/mol
vinyl alcohol: CS[C@@H]1C=CCC[C@H]1O, barrier 24.2 ± 0.6 kcal/mol, ΔE -38.4 ± 0.6 kcal/mol
1-methoxybutadiene: C=C[C@@H]1[C@@H](OC)CC=C[C@H]1SC, barrier 26.3 ± 0.8 kcal/mol, ΔE -31.8 ± 0.8 kcal/mol
methyl vinyl ether: CO[C@@H]1CC=C[C@H](SC)C1, barrier 27.2 ± 0.7 kcal/mol, ΔE -37.3 ± 0.7 kcal/mol
imidazole: CS[C@@H]1C=CC[C@@H]2N=CN[C@@H]21, barrier 31.4 ± 0.8 kcal/mol, ΔE -19.6 ± 0.8 kcal/mol
hydrazine: C/C=C\C(NN)SC, barrier 33.5 ± 0.6 kcal/mol, ΔE -16.4 ± 0.6 kcal/mol
phosphine: C/C=C\C(P)SC, barrier 33.7 ± 2.1 kcal/mol, ΔE -19.6 ± 0.5 kcal/mol